Retro-[2+2] cycloaddition, calculated reaction energy and barrier (gas phase, electronic energies; products apart; closed-shell steps only; from a machine-learned potential)

(reaction energy, barrier; kcal/mol)
FO/C(Cl)=N/C1CCN1 | C=C/N=C(\Cl)OF.C=N | 14.8 ± 0.6 | 59.2 ± 2.1
CO[C@@H]1NC[C@@]1(C)[SiH3] | C=C(C)[SiH3].COC=N | 0.6 ± 0.6 | 52.7 ± 0.6
C=C[C@@]1(ONC)N[C@@H](C)O1 | C=CC(=O)ONC.CC=N | -9.0 ± 0.7 | 44.0 ± 0.7
CN(C)/N=C/C1CCO1 | C=C/C=N/N(C)C.C=O | 6.6 ± 0.6 | 46.1 ± 2.1
CC1=CC(=N)O1 | C#CC.N=C=O | 0.6 ± 0.4 | 54.6 ± 0.4
C[C@@H]1C[C@@](Cl)(N(C)CF)O1 | C=C(Cl)N(C)CF.CC=O | 13.1 ± 0.7 | 45.6 ± 0.7
COC(CN)N1NCC1=O | C=N.COC(CN)N=C=O | -12.0 ± 0.7 | 51.0 ± 0.7
C[C@@]1(N)C=N[C@H]1CN | C#N.C/C(N)=C\CN | -2.0 ± 0.6 | 52.6 ± 2.1
ClC12NN1CO2 | C=O.ClC1=NN1 | 20.9 ± 0.4 | 53.0 ± 0.5
CCC1N=CC1=O | C#N.CCC=C=O | 3.8 ± 0.5 | 39.4 ± 2.1
C=C(Cl)[C@@H]1CO[C@]1(Br)CO | C=C(Cl)/C=C(/Br)CO.C=O | 18.1 ± 0.7 | 66.3 ± 0.7
C=C[C@@]1(ONC)N[C@@H](C)O1 | C=CC(=N)ONC.CC=O | -0.5 ± 0.7 | 36.2 ± 0.7